Easiest reactions found, calculated (electronic energies, gas phase; products apart; closed-shell steps only)

# CCNOC(C)CC
1. CC=N.CCC(C)O; barrier 59.1 ± 0.6 kcal/mol, energy change -21.3 ± 0.6 kcal/mol
2. C=CCC.CCNO; barrier 71.0 ± 0.6 kcal/mol, energy change 20.2 ± 0.6 kcal/mol
3. C.C=NOC(C)CC; barrier 89.6 ± 2.1 kcal/mol, energy change 9.0 ± 0.6 kcal/mol  (loss of methane)